Substituent effects on [R]CC(=O)Cl with silane, calculated (gas phase, electronic energies; reactants and products apart; lowest routes found; ±0.02 eV)

R = difluoromethyl: O=C(Cl)CC(F)F.[SiH4] → Cl.O=C([SiH3])CC(F)F

| R | barrier (eV) | reaction energy (eV) |
|---|---|---|
| isopropenyl | 2.06 | +0.09 |
| silyl | 2.07 | +0.11 |
| dimethylphosphino | 2.07 | +0.13 |
| cyclobutyl | 2.09 | +0.16 |
| cyanomethyl | 2.09 | +0.07 |
| H | 2.10 | +0.15 |
| fluoromethyl | 2.15 | +0.11 |
| dimethylamino | 2.18 | +0.06 |
| difluoromethyl | 2.19 | +0.08 |